Computed reactions, easiest found (gas phase, electronic energies; relative to the pair in contact; products in contact; from a machine-learned potential)

reaction, barrier, reaction energy (kcal/mol)
C=[N+]([O-])[O-].O=[N+]([O-])/C=C\CF >> C=[N+]([O-])O.[O-][N+]([O-])=C/C=C/F  15.9 ± 0.8  -8.4 ± 0.8
C=[N+]([O-])[O-].O=[N+]([O-])/C=C\CF >> O=N[O-].O=[N+]([O-])C/C=C\CF  19.1 ± 0.8  -26.1 ± 0.8
C=[N+]([O-])[O-].O=[N+]([O-])/C=C\CF >> O=[N+]([O-])COC(/C=N/[O-])CF  22.5 ± 2.1  -28.2 ± 0.8
C=[N+]([O-])[O-].O=[N+]([O-])/C=C\CF >> C=[N+]([O-])O/C=C\CF.O=N[O-]  30.7 ± 0.8  1.2 ± 0.8